Calculated reactions (gas phase, electronic energies; closed-shell steps only; from a machine-learned potential, ±0.5 kcal/mol)

**C=C1C(ON)CN1N**
- CC1=[N+]([NH-])CC1ON: activation energy 49 kcal/mol

* * *

**C/N=C(\Cl)ON**
- CN(N)C(=O)Cl: activation energy 50 kcal/mol
- C/N=C1\NO1.Cl: activation energy 56 kcal/mol

* * *

**CC[SiH]1CCC=N1**
- C1CN=[SiH]C1.C=C: activation energy 68 kcal/mol
- CC[Si]1=[NH+][CH-]CC1: activation energy 73 kcal/mol
- C1=CN=[SiH]C1.CC: activation energy 76 kcal/mol
- CC[SiH]1CC=CN1: activation energy 79 kcal/mol
- C/C=[SiH]\N=C/CC: activation energy 88 kcal/mol
- CC[SiH2]CCC#N: activation energy 91 kcal/mol

* * *

**CC(C)(C)C1=COC1**
- C=C(C=O)C(C)(C)C: activation energy 29 kcal/mol
- CC(C)(C)C1C=[O+][CH-]1: activation energy 64 kcal/mol
- C#CC(C)(C)C.C=O: activation energy 79 kcal/mol
- CC(C)CC1=COC1: activation energy 135 kcal/mol